Calculated barriers (gas phase, no zero-point energy; from a machine-learned potential, ±0.8 kcal/mol)

Reactions of C=NCC(O)(OC)C(=C)NC
- C=NCC/C(NC)=C(\O)OC: barrier 25.0 kcal/mol  ([3,3] sigmatropic shift)
- C=C(NC)C(=O)OC.C=NC: barrier 49.1 kcal/mol
- C=N/C=C(\O)C(=C)NC.CO: barrier 55.9 kcal/mol  (loss of methanol)
- CN[C@@H]1CC=NC[C@@]1(O)OC: barrier 64.4 kcal/mol